Isomers by computed energy, kcal/mol (gas phase, no zero-point energy; best shapes found; machine-learned potential, ±0.6 kcal/mol)

| isomer | energy |
|---|---|
| O=C(O)CNCC(=O)O | 0 |
| O=C1CNCC(O)(O)O1 | 11 |
| O=C(O)CNC=C(O)O | 20 |
| O=CC(O)NCC(=O)O | 22 |
| OC1=CNCC(O)(O)O1 | 29 |

| isomer | energy |
|---|---|
| N#Cc1ccnc(O)c1 | 0 |
| N#Cc1cc[nH]c(=O)c1 | 1 |
| N#CC1=CC=NC(=O)C1 | 25 |

| isomer | energy |
|---|---|
| C=C(C)C(=C)NCl | 0 |
| CC1=C(NCl)CC1 | 6 |
| CC1(C)C/C1=N\Cl | 9 |

| isomer | energy |
|---|---|
| C=C/C(=C\C=O)C(C)(N)N | 0 |
| C=C1[C@@H](C=O)[C@@H]1C(C)(N)N | 14 |
| C=C=C(/C=C\O)C(C)(N)N | 15 |